Calculated barriers (electronic energies, gas phase; relative to separate molecules; closed-shell steps only)

**CCC1(CCSC)CCC1**

| product | barrier (eV) |
|---|---|
| C=C.C=C(CC)CCSC | 2.90 ± 0.09 |
| C/C=C(\CCC)CCSC | 4.29 ± 0.03 |

---

**NC/C(F)=C/SN**

| product | barrier (eV) |
|---|---|
| N.NCC(F)=C=S | 2.47 ± 0.02 |
| N.N/C=C(\F)C=S | 2.57 ± 0.02 |
| NSCC1(F)CN1 | 3.15 ± 0.02 |
| F.NC=C=CSN | 3.34 ± 0.02 |
| N=S=CC(F)CN | 3.52 ± 0.02 |

---

**C/C=C\[N+](=O)[O-].CN.O**

| product | barrier (eV) |
|---|---|
| C/C=C\[N+]([O-])(O)NC.O | 1.60 ± 0.03 |